Computed reactions, easiest found (electronic energies, gas phase; reactants and products apart; machine-learned potential)

NC1=CCCP1.O=C1N(Cl)ON2NN1O2
1. NC1=CCC[PH]1=O.[O-]C1=N[NH+]=NON1Cl; reaction energy -453 ± 4 kJ/mol, activation energy 24 ± 4 kJ/mol
2. N=C1PCC[C@@H]1[C@]1(O)N(Cl)ON2NN1O2; reaction energy -76 ± 4 kJ/mol, activation energy 36 ± 4 kJ/mol  (addition)

* * *

CN(N)CNCN
1. C=NCN(C)N.N; reaction energy 62 ± 2 kJ/mol, activation energy 228 ± 2 kJ/mol  (loss of ammonia)
2. C=N.CN(N)CN; reaction energy 83 ± 2 kJ/mol, activation energy 242 ± 2 kJ/mol
3. C=N.C=N.CNN; reaction energy 173 ± 2 kJ/mol, activation energy 252 ± 2 kJ/mol
4. C=NCNCN.N; reaction energy -29 ± 2 kJ/mol, activation energy 329 ± 2 kJ/mol  (loss of ammonia)

* * *

CC(CCF)SC(=S)Br
1. C=CCCF.S=C(S)Br; reaction energy 120 ± 3 kJ/mol, activation energy 196 ± 3 kJ/mol
2. C/C=C\CF.S=C(S)Br; reaction energy 121 ± 3 kJ/mol, activation energy 196 ± 3 kJ/mol
3. C=CC(C)SC(=S)Br.F; reaction energy 54 ± 3 kJ/mol, activation energy 271 ± 3 kJ/mol  (loss of hydrogen fluoride)
4. Br.C[C@@H]1C[C@H](F)C(=S)S1; reaction energy -3 ± 3 kJ/mol, activation energy 286 ± 3 kJ/mol  (loss of hydrogen bromide)

* * *

CC12CC1=C2Br.FC1CC1=S
1. CC1=C(Br)[C@@H]([C@@H]2C(=S)[C@@H]2F)C1; reaction energy -316 ± 3 kJ/mol, activation energy 32 ± 3 kJ/mol
2. CC1=C(Br)[C@@H]([C@@]2(F)CC2=S)C1; reaction energy -335 ± 3 kJ/mol, activation energy 42 ± 3 kJ/mol
3. C[C@@]12C=C1[C@]2(Br)S[C@@H]1C[C@H]1F; reaction energy -137 ± 3 kJ/mol, activation energy 43 ± 3 kJ/mol  (addition)

* * *

C=CC(C)OCS
1. C=CC(C)O.C=S; reaction energy 80 ± 2 kJ/mol, activation energy 170 ± 2 kJ/mol
2. C/C=C/C.O=CS; reaction energy -4 ± 2 kJ/mol, activation energy 190 ± 2 kJ/mol
3. C[C@@H]1OCS[C@@H]1C; reaction energy -83 ± 2 kJ/mol, activation energy 207 ± 2 kJ/mol
4. CC1CCSCO1; reaction energy -87 ± 2 kJ/mol, activation energy 232 ± 9 kJ/mol
5. C=CC=C.OCS; reaction energy 62 ± 2 kJ/mol, activation energy 282 ± 2 kJ/mol  (loss of butadiene)
6. C/C=C/CS.C=O; reaction energy 49 ± 2 kJ/mol, activation energy 318 ± 2 kJ/mol  (loss of formaldehyde)
7. C=C=CC.OCS; reaction energy 116 ± 2 kJ/mol, activation energy 353 ± 2 kJ/mol

* * *

C=CNC(C)N.O=C1CC=CP1
1. C[C@@H](N)N[C@H](C)[C@@H]1C=PC(=O)C1; reaction energy -97 ± 4 kJ/mol, activation energy 82 ± 4 kJ/mol  (addition)
2. C[C@@H](N)/N=C/C[C@H]1CPC(=O)C1; reaction energy -112 ± 4 kJ/mol, activation energy 106 ± 4 kJ/mol  (addition)
3. C[C@@H](N)/N=C\CO[C@@H]1CC=CP1; reaction energy 9 ± 4 kJ/mol, activation energy 248 ± 4 kJ/mol  (addition)

* * *

CC(=O)C#CO[C@@H]1CN[C@@H]1N
1. CC(=O)C#COC(C=N)CN; reaction energy -38 ± 3 kJ/mol, activation energy 215 ± 3 kJ/mol
2. CC(=O)C1=CO[C@H]2[C@@H](N)N[C@@H]12; reaction energy -194 ± 3 kJ/mol, activation energy 234 ± 3 kJ/mol
3. C=COC#CC(C)=O.N=CN; reaction energy 14 ± 3 kJ/mol, activation energy 275 ± 9 kJ/mol  (retro-[2+2] cycloaddition)
4. N[C@H]1NC[C@H]1O/C=C1/CC1=O; reaction energy 33 ± 3 kJ/mol, activation energy 319 ± 9 kJ/mol

* * *

CCON(C#N)C(C)CC
1. CC=O.CCC(C)N=C=N; reaction energy -107 ± 3 kJ/mol, activation energy 147 ± 3 kJ/mol  (loss of acetaldehyde)
2. C=CCC.CCON=C=N; reaction energy 135 ± 3 kJ/mol, activation energy 235 ± 3 kJ/mol

* * *

CC1(C)[C@@H](P)[C@]1(C)O
1. CC(=O)C(C)(C)CP; reaction energy -82 ± 2 kJ/mol, activation energy 223 ± 9 kJ/mol
2. CC(=O)C(P)C(C)C; reaction energy -81 ± 2 kJ/mol, activation energy 298 ± 2 kJ/mol

* * *

CO/N=N\C(C)=C(C)C
1. COC(C)=C(C)C.N#N; reaction energy -276 ± 3 kJ/mol, activation energy 172 ± 3 kJ/mol  (loss of nitrogen)

* * *

O=C=NC(O)C=O
1. N#CO.O=CC=O; reaction energy 164 ± 2 kJ/mol, activation energy 192 ± 2 kJ/mol
2. N=C=O.O=CC=O; reaction energy 60 ± 2 kJ/mol, activation energy 238 ± 2 kJ/mol  (loss of isocyanic acid)

* * *

CBNC(C)(O)NCC
1. CB/N=C(\C)NCC.O; reaction energy 49 ± 3 kJ/mol, activation energy 186 ± 3 kJ/mol  (loss of water)
2. CB/N=C(/C)NCC.O; reaction energy 51 ± 3 kJ/mol, activation energy 187 ± 3 kJ/mol  (loss of water)
3. C=C(NBC)NCC.O; reaction energy 65 ± 3 kJ/mol, activation energy 205 ± 3 kJ/mol  (loss of water)
4. CBN/C(C)=N/CC.O; reaction energy 46 ± 3 kJ/mol, activation energy 205 ± 3 kJ/mol  (loss of water)
5. CBN/C(C)=N\CC.O; reaction energy 30 ± 3 kJ/mol, activation energy 206 ± 3 kJ/mol  (loss of water)
6. C.CBNC(=O)NCC; reaction energy -37 ± 3 kJ/mol, activation energy 296 ± 3 kJ/mol  (loss of methane)